Isomers, calculated energies in kcal/mol (gas phase, no zero-point energy; best shapes found; machine-learned potential, ±0.6 kcal/mol)

| isomer | energy |
|---|---|
| CNC1=C(C)[C@H](F)[C@H]1C | 0 |
| C/C=C(NC)/C(C)=C/F | 2 |
| C=[NH+][C-](CC)/C(C)=C/F | 24 |

| isomer | energy |
|---|---|
| COCc1cc(=O)cco1 | 0 |
| C=CO/C(C=C=O)=C\OC | 41 |
| COCC1=C=C(O)C=CO1 | 46 |

| isomer | energy |
|---|---|
| O=c1cc(CCO)cc[nH]1 | 0 |
| OCCc1ccnc(O)c1 | 1 |
| O=C1N=C[C@H]2[C@H](CCO)[C@@H]12 | 34 |

| isomer | energy |
|---|---|
| CC(C)(CCl)C(=O)F | 0 |
| CC1(C)COC1(F)Cl | 27 |
| C=C(C)COC(F)Cl | 33 |

| isomer | energy |
|---|---|
| CCC(C)(C)C(=S)C(=O)F | 0 |
| CC1(C)CCS/C1=C(/O)F | 2 |
| CCC(C)(C)C1(F)SC1=O | 12 |

| isomer | energy |
|---|---|
| O=CCC(Cl)C(=O)Br | 0 |
| CC(=O)O/C(Br)=C/Cl | 8 |
| C=COC(Cl)C(=O)Br | 21 |
| O=C(Br)[C@H](Cl)[C@@H]1CO1 | 25 |
| Cl[C@H]1OC[C@@H]2O[C@]12Br | 28 |
| O=CCO/C(Br)=C/Cl | 32 |
| OCC1OC(Br)=C1Cl | 43 |
| Cl/C=C(\Br)OC1CO1 | 49 |